Lowest calculated barriers found (gas phase, electronic energies; relative to separate molecules; from a machine-learned potential, ±4 kJ/mol)

**CC#CC(F)Cl.CC(O)(O)N=O**

| product | barrier (kJ/mol) | reaction energy (kJ/mol) | kind |
|---|---|---|---|
| CC(=C=C(F)Cl)ONC(C)(O)O | 118 | -95 | addition |
| C/C=C(/O[C@](C)(O)N=O)[C@@H](F)Cl | 241 | -114 | addition |
| C/C(=C/[C@H](F)Cl)O[C@@](C)(O)N=O | 313 | -130 | addition |